Computed reactions and barriers (gas phase, no zero-point energy; reactants and products apart; closed-shell steps only)

CC1=[CH:4]CO[C:3]1(C)[CH2:2][CH3:1] → CC1=[C:3](C)OC[CH2:4]1.[CH2:1]=[CH2:2] (loss of ethylene): broken C1–H5, C2–C3; formed C4–H5; barrier 259 ± 2 kJ/mol, reaction energy +109 ± 2 kJ/mol

CC[C:1]1([CH3:2])C(C)=CC[O:3]1 → CC[C:1](/C(C)=C\C[OH:3])=[CH2:2] (rearrangement): broken C1–O3, C2–H4; formed O3–H4; barrier 279 ± 2 kJ/mol, reaction energy +68 ± 2 kJ/mol

CC1=C[CH2:3]O[C:2]1(C)[CH2:1]C → C[CH3:1].Cc1c[cH:3]o[c:2]1C (loss of ethane): broken C1–C2, C3–H4; formed C1–H4; barrier 295 ± 2 kJ/mol, reaction energy +20 ± 2 kJ/mol

CC[C:1]1([CH3:2])O[CH2:3]C=C1C → CC[c:1]1o[cH:3]cc1C.[CH4:2] (loss of methane): broken C1–C2, C3–H4; formed C2–H4; barrier 307 ± 2 kJ/mol, reaction energy +15 ± 2 kJ/mol

CCC1([CH3:1])OC[CH:2]=[C:3]1C → CC[C@@]12OC[CH2:2][C@:3]1(C)[CH2:1]2 (rearrangement): broken C1–H4; formed C1–C3, C2–H4; barrier 361 ± 2 kJ/mol, reaction energy +46 ± 2 kJ/mol


N[CH2:1]/C=C(\C=[C:2]=C=S)C(=O)O → N/[CH:1]=C/C(=C\[CH:2]=C=S)C(=O)O ([1,5] hydrogen shift): broken C1–H3; formed C2–H3; barrier 90 ± 3 kJ/mol, reaction energy -77 ± 3 kJ/mol

N[CH2:1]/C=C(\C=[C:2]=C=S)C(=O)O → N/[CH:1]=C\C(=C/[CH:2]=C=S)C(=O)O ([1,5] hydrogen shift): broken C1–H3; formed C2–H3; barrier 113 ± 4 kJ/mol, reaction energy -77 ± 3 kJ/mol

N[CH2:1]/[CH:2]=C(\C=[C:3]=C=S)C(=O)O → N[CH:1]1[CH2:2]C(C(=O)O)=C[C:3]1=C=S (rearrangement): broken C1–H4; formed C1–C3, C2–H4; barrier 133 ± 3 kJ/mol, reaction energy -128 ± 3 kJ/mol


CO/C=C/[N:1](CBr)C(C)[SH:2] → CO/C=C/[NH+:1](CBr)C(C)[S-:2] ([1,3] hydrogen shift): broken S2–H3; formed N1–H3; barrier 154 ± 3 kJ/mol, reaction energy +118 ± 3 kJ/mol

CO/C=C/N(CBr)[CH:1]([CH3:2])[SH:3] → CO/C=C/N(CBr)[CH:1]=[S:3].[CH4:2] (loss of methane): broken C1–C2, S3–H4; formed C2–H4; barrier 350 ± 9 kJ/mol, reaction energy +27 ± 3 kJ/mol


F[C@@H:1]1[CH2:2][C@:3]1(F)[Cl:4] → F[CH:1]([C:3](F)=[CH2:2])[Cl:4] (rearrangement): broken C1–C2, C3–Cl4; formed C1–Cl4; barrier 227 ± 9 kJ/mol, reaction energy -58 ± 2 kJ/mol

F[C@@H]1[CH2:1][C@@:2]1(Cl)[F:3] → FC1[CH:1]=[C:2]1Cl.[FH:3] (loss of hydrogen fluoride): broken C1–H4, C2–F3; formed F3–H4; barrier 320 ± 2 kJ/mol, reaction energy +109 ± 2 kJ/mol

F[C@@]1(Cl)[C@H:2]([F:1])[CH2:3]1 → FC1(Cl)[CH:2]=[CH:3]1.[FH:1] (loss of hydrogen fluoride): broken F1–C2, C3–H4; formed F1–H4; barrier 320 ± 2 kJ/mol, reaction energy +102 ± 2 kJ/mol

F[C@@H]1[CH2:1][C@:2]1(F)[Cl:3] → FC1[CH:1]=[C:2]1F.[ClH:3] (loss of hydrogen chloride): broken C1–H4, C2–Cl3; formed Cl3–H4; barrier 336 ± 2 kJ/mol, reaction energy +146 ± 2 kJ/mol

F[C@@H:1]1C[C@@:2]1(Cl)[F:3] → F[C:1]1=[C:2](Cl)C1.[FH:3] (loss of hydrogen fluoride): broken C1–H4, C2–F3; formed F3–H4; barrier 361 ± 2 kJ/mol, reaction energy +163 ± 2 kJ/mol


CCC(C)/C([CH2:1]S)=[N:2]\C → CCC(C)/C(=[CH:1]\S)[NH:2]C ([1,3] hydrogen shift): broken C1–H3; formed N2–H3; barrier 245 ± 3 kJ/mol, reaction energy +12 ± 3 kJ/mol

CCC(C)/[C:1](=N\C)[CH2:2][SH:3] → CCC(C)/[CH:1]=N/C.[CH2:2]=[S:3] (fragmentation): broken C1–C2, S3–H4; formed C1–H4; barrier 263 ± 9 kJ/mol, reaction energy +111 ± 3 kJ/mol

C[CH2:1][CH:2](C)/C(CS)=N\[CH3:3] → C/[CH:2]=C(\CS)N=[CH2:3].C[CH3:1] (loss of ethane): broken C1–C2, C3–H4; formed C1–H4; barrier 322 ± 3 kJ/mol, reaction energy +93 ± 3 kJ/mol

CC[CH:1](/C(CS)=N\[CH3:3])[CH3:2] → CC/[CH:1]=C(\CS)N=[CH2:3].[CH4:2] (loss of methane): broken C1–C2, C3–H4; formed C2–H4; barrier 333 ± 3 kJ/mol, reaction energy +84 ± 3 kJ/mol

CC[CH:1](/C(CS)=N\[CH3:3])[CH3:2] → CC/[CH:1]=C(/CS)N=[CH2:3].[CH4:2] (loss of methane): broken C1–C2, C3–H4; formed C2–H4; barrier 358 ± 3 kJ/mol, reaction energy +82 ± 3 kJ/mol


CC(=[CH2:1])[C@:2]1(C=O)OC[C@@H:3]1[OH:4] → CC([CH3:1])=[C:2](C=O)OC[CH:3]=[O:4] (rearrangement): broken C2–C3, O4–H5; formed C1–H5; barrier 143 ± 2 kJ/mol, reaction energy -43 ± 2 kJ/mol

C=C(C)[C@:1]1(C=[O:2])OC[C@@H:3]1[OH:4] → C=C(C)/[C:1](=C\[OH:2])OC[CH:3]=[O:4] (rearrangement): broken C1–C3, O4–H5; formed O2–H5; barrier 187 ± 2 kJ/mol, reaction energy 0 ± 2 kJ/mol

C=C(C)[C@:1]1(C=O)[O:2][CH2:3][C@@H:4]1O → C=C(C)/[C:1](C=O)=[CH:4]\O.[O:2]=[CH2:3] (retro-[2+2] cycloaddition): broken C1–O2, C3–C4; barrier 243 ± 9 kJ/mol, reaction energy +15 ± 2 kJ/mol

O[C@H]1CO[C@]1(C(=[CH2:1])[CH3:2])[CH:3]=[O:4] → O[C@H]1CO[C@@]12C(=[CH2:2])[CH2:1][C@H:3]2[OH:4] (rearrangement): broken C2–H5; formed C1–C3, O4–H5; barrier 261 ± 2 kJ/mol, reaction energy +48 ± 2 kJ/mol

O[C@H]1CO[C@]1(C(=[CH2:1])[CH3:2])[CH:3]=[O:4] → O[C@H]1CO[C@@]12C(=[CH2:2])[CH2:1][O:4][CH2:3]2 (rearrangement): broken C2–H5; formed C1–O4, C3–H5; barrier 329 ± 9 kJ/mol, reaction energy +14 ± 2 kJ/mol


BrC1CC(=[CH2:1])[N:2]([NH:3][CH3:4])C1 → BrC1CC([CH3:1])=[N:2]C1.[NH:3]=[CH2:4] (fragmentation): broken N2–N3, C4–H5; formed C1–H5; barrier 186 ± 3 kJ/mol, reaction energy -41 ± 3 kJ/mol

C=C1C[CH:1]([Br:2])[CH2:3]N1NC → C=C1C[CH:1]=[CH:3]N1NC.[BrH:2] (loss of hydrogen bromide): broken C1–Br2, C3–H4; formed Br2–H4; barrier 231 ± 3 kJ/mol, reaction energy +76 ± 3 kJ/mol

C=C1N(NC)C[CH:2]([Br:3])[CH2:1]1 → C=C1N(NC)C[CH:2]=[CH:1]1.[BrH:3] (loss of hydrogen bromide): broken C1–H4, C2–Br3; formed Br3–H4; barrier 231 ± 3 kJ/mol, reaction energy +72 ± 3 kJ/mol

CN[N:4]1C(=[CH2:1])C[CH:2](Br)[CH2:3]1 → CN/[N:4]=C(/C[C:2](Br)=[CH2:3])[CH3:1] (rearrangement): broken C2–H5, C3–N4; formed C1–H5; barrier 310 ± 9 kJ/mol, reaction energy +18 ± 3 kJ/mol


CC(C[OH:1])C/[CH:2]=[N:3]/CN → C[C@@H]1C[O:1][C@@H:2]([NH:3]CN)C1 (rearrangement): broken O1–H4; formed O1–C2, N3–H4; barrier 188 ± 3 kJ/mol, reaction energy -32 ± 3 kJ/mol

C[CH:1](C/C=N/CN)[CH2:2][OH:3] → C[C:1](C/C=N/CN)=[CH2:2].[OH2:3] (loss of water): broken C1–H4, C2–O3; formed O3–H4; barrier 304 ± 3 kJ/mol, reaction energy +43 ± 3 kJ/mol

C[CH:1](C/C=N/CN)[CH2:2][OH:3] → C[CH2:1]C/C=N/CN.[CH2:2]=[O:3] (loss of formaldehyde): broken C1–C2, O3–H4; formed C1–H4; barrier 398 ± 3 kJ/mol, reaction energy +80 ± 3 kJ/mol

CC(C[OH:1])[CH2:2]/[CH:3]=N/CN → CC(C[O:1]/[CH:3]=N/CN)[CH3:2] (rearrangement): broken O1–H4, C2–C3; formed O1–C3, C2–H4; barrier 425 ± 3 kJ/mol, reaction energy -13 ± 3 kJ/mol


C=C1CC[C@H](O)[C@]1(C)[CH2:1][O:2][NH2:3] → C=C1CC[C@H](O)[C@]1(C)[CH:1]=[O:2].[NH3:3] (loss of ammonia): broken C1–H4, O2–N3; formed N3–H4; barrier 334 ± 3 kJ/mol, reaction energy -131 ± 3 kJ/mol

C=C1CC[C@@H:1]([OH:2])[C@@:3]1(C)CON → C=C(CC[CH:1]=[O:2])[CH:3](C)CON (rearrangement): broken C1–C3, O2–H4; formed C3–H4; barrier 371 ± 3 kJ/mol, reaction energy +39 ± 3 kJ/mol

C=C1C[CH2:1][C@@H:2]([OH:3])[C@@]1(C)CON → C=C(C[CH3:1])C(C)(CON)[CH:2]=[O:3] (rearrangement): broken C1–C2, O3–H4; formed C1–H4; barrier 372 ± 3 kJ/mol, reaction energy +40 ± 3 kJ/mol

C[C@@:3]1(CON)[C@H](O)CC[C:2]1=[CH2:1] → C[C@@H:3](CON)[C@H](O)CC[C:2]#[CH:1] (rearrangement): broken C1–H4, C2–C3; formed C3–H4; barrier 470 ± 3 kJ/mol, reaction energy +131 ± 3 kJ/mol

C[C@@]1(CON)[C@H](O)C[CH2:3][C:2]1=[CH2:1] → C[C@@](CON)([C@H](O)C[CH3:3])[C:2]#[CH:1] (rearrangement): broken C1–H4, C2–C3; formed C3–H4; barrier 480 ± 3 kJ/mol, reaction energy +131 ± 3 kJ/mol


C[CH:1]1C(C#N)=C2CC2=[CH:2]1 → C[C:1]1=C(C#N)C2=C(C2)[CH2:2]1 ([1,5] hydrogen shift): broken C1–H3; formed C2–H3; barrier 110 ± 3 kJ/mol, reaction energy -24 ± 3 kJ/mol

C[CH:1]1C=C2CC2=[C:2]1C#N → C[C:1]1=CC2=C(C2)[CH:2]1C#N ([1,5] hydrogen shift): broken C1–H3; formed C2–H3; barrier 127 ± 3 kJ/mol, reaction energy -2 ± 3 kJ/mol

N#CC1=C2CC2=[CH:3][CH:2]1[CH3:1] → N#CC1=[CH:2][CH:3]([CH3:1])C2=C1C2 ([1,5] shift of a group): broken C1–C2; formed C1–C3; barrier 184 ± 3 kJ/mol, reaction energy -5 ± 3 kJ/mol


ClC1N=N[C:2]2=C[N:3]1[O:4]2.NC1=N[C:1]CC1 → NC1=N[C@@:1]2(CC1)[C@@:2]1(C=[N:3][C@@H](Cl)N=N1)[O:4]2 (two become one): broken N3–O4; formed C1–C2, C1–O4; barrier -23 ± 4 kJ/mol, reaction energy -788 ± 4 kJ/mol


S=CN=[C:4]=C=[N:3][CH2:2][CH3:1] → S=C/N=[CH:4]\C#[N:3].[CH2:1]=[CH2:2] (loss of ethylene): broken C1–H5, C2–N3; formed C4–H5; barrier 120 ± 3 kJ/mol, reaction energy -72 ± 2 kJ/mol